Calculated relative energies of isomers, kJ/mol (gas phase, no zero-point energy; best shapes found; from a machine-learned potential)

CCN=C=NCC(N)=O  0
CCN1OC(=N)CC1=N  143 ± 3
C=C(N)ON(C#N)CC  248 ± 3
C=C1NN[C]N(CC)O1  411 ± 3

OC1=C=CC=CC1  0
O=C[C@@]12C=C[C@@H]1C2  4 ± 1
O=C1CC2CC=C12  35 ± 1
C=C(O)C1=CC=C1  93 ± 1
OC1=C2C=CC2C1  120 ± 1
OC1=CC2CC=C12  128 ± 1
O[C@@]12C[C@@]13CC=C32  334 ± 1

C=C=C/C=C/C=[O+]\C(C)=O  0
C#CC/C=C/C=[O+]\C(C)=O  66 ± 2
C#CCCC1C=[O+]C(=C)O1  162 ± 2

CC1(C)OCOC1(C)C  0
CC1COCOC1(C)C  11 ± 2
C=C(C)C(C)(C)OCO  58 ± 2